Loss of methanol: 12 computed examples (electronic energies, gas phase; products apart; closed-shell steps only; ±0.03 eV)

(barrier, reaction energy; eV)
CONCC(C)(F)OP>>CC(F)(C=N)OP.CO  2.56  -0.73
COC(O)(Cl)OC(=O)C#N>>CO.N#CC(=O)OC(=O)Cl  2.06  0.62
CCN(OC)C(C)C>>C/C=N\C(C)C.CO  2.56  -0.74
CO[C@@]12CCN[C@]1(C)OC2>>CC12NCCC1=CO2.CO  3.78  1.78
C#CCC(N)(F)OC>>C#CCC(=N)F.CO  2.57  0.82
COC(N)(CF)SN>>CO.NS/C(N)=C\F  2.66  0.94
COC(C(C)=C=N)N(C)C>>C/C(C#N)=C/N(C)C.CO  2.00  -0.58
CO[C@@](C)(F)[C@@H](CN)NO>>C=C(F)C(CN)NO.CO  3.43  1.20
COC(F)/C=C\S>>CO.F/C=C/C=S  1.47  0.86
CCN(OC)C(C)C>>CCN=C(C)C.CO  2.58  -0.86
CON(C)C(C)C1=CC1>>C/N=C(/C)C1=CC1.CO  2.48  -0.94
COC([SiH3])CN>>CO.N/C=C/[SiH3]  2.94  0.19